Calculated reactions, lowest barriers found (electronic energies, gas phase; products apart)

reaction, reaction energy, barrier (kcal/mol)
N/C=C\CC(S)OO -> N/C=C\CC=S.OO | 19.6 ± 0.6 | 39.0 ± 0.6
N/C=C\CC(S)OO -> C/C=C\N.OOC=S | 14.9 ± 0.6 | 72.5 ± 0.6
ClC12C=CSP1OC2 -> S=C/C=C1/COP1Cl | 9.9 ± 0.6 | 41.7 ± 0.6
ClC12C=CSP1OC2 -> S=C/C=C(/Cl)P1CO1 | 38.4 ± 0.6 | 59.5 ± 0.8
C[C@@H]([C@H]1OS1)N(C)Cl -> CC(/C=[O+]\[S-])N(C)Cl | 18.5 ± 0.6 | 35.8 ± 0.6
C[C@@H]([C@H]1OS1)N(C)Cl -> CC(C(=O)S)N(C)Cl | -37.6 ± 0.6 | 45.2 ± 2.1
C[C@@H]([C@H]1OS1)N(C)Cl -> CC(SC=O)N(C)Cl | -35.8 ± 0.6 | 46.9 ± 2.1
C[C@@H]([C@H]1OS1)N(C)Cl -> C=N[C@@H](C)[C@H]1OS1.Cl | -10.2 ± 0.6 | 53.4 ± 2.1
C[C@@H]([C@H]1OS1)N(C)Cl -> C/N=C(\C)C1OS1.Cl | -14.0 ± 0.6 | 54.6 ± 2.1
C[C@@H]([C@H]1OS1)N(C)Cl -> C/N=C(/C)C1OS1.Cl | -8.9 ± 0.6 | 56.9 ± 2.1